Isomers, calculated energies in kcal/mol (gas phase, electronic energies; best shapes found; ±0.5 kcal/mol)

isomer,energy
CCO/C=C/C#N,0.0
C[C@H]1O[C@@H]1C=C=N,31.5
CCOC=C=C=N,36.4

---

isomer,energy
CO/C=C/C(N)=O,0.0
CO/C=C/C(=N)O,9.4
COC(N)C=C=O,22.0